Calculated relative energies of isomers, kcal/mol (gas phase, electronic energies; best shapes found; from a machine-learned potential)

CN=C=O < COC#N < N=C1CO1
0.0, 26.6 ± 0.3, 40.7 ± 0.3

---

C/C=C/B(C)C < CBC/C=C/C < C=CC(C)BC < CC(C)C1BC1
0.0, 14.7 ± 0.4, 17.5 ± 0.4, 37.5 ± 0.4

---

COCSCC(N)=O < NC1(O)COCSC1 < COCSCC(=N)O
0.0, 0.8 ± 0.6, 10.8 ± 0.6

---

CC1(C(=O)[SiH3])COCCO1 < C=COCC(C)(O)C(=O)[SiH3] < C/C(COCC=O)=C(/O)[SiH3] < C=COC(C)(CO)C(=O)[SiH3] < C=C(COCCO)C(=O)[SiH3] < CC1(C(O)=[SiH2])COCCO1
0.0, 6.3 ± 0.7, 9.1 ± 0.7, 10.5 ± 0.7, 13.2 ± 0.7, 29.3 ± 0.7

---

CC[C@@H]1[C@@H](O)[C]N(S)[C@H]1C < CCCC(C)[N+](S)=C=C[O-] < CCCC(C)N(S)C#CO < CCCC(C)N([S-])C=C=[OH+]
0.0, 7.8 ± 0.7, 16.7 ± 0.7, 19.3 ± 0.7

---

CC1(C)C[C@@H](O)C[C@H]1P < CC(C)(C)C(P)CC=O < CC(P)C(C)(C)CC=O < CC(O)CC(C)(C)C=P
0.0, 8.4 ± 0.6, 9.5 ± 0.6, 15.5 ± 0.6

---

C/C=C(\C=C(\N)O)CC < C=C/C(=C\C(N)O)CC < CCC(=C/CO)/C=C/N < C/C=C(/CC)[C@@H]1N[C@H]1O
0.0, 9.2 ± 0.6, 10.1 ± 0.6, 22.4 ± 0.6

---

N=C([SiH3])C(N)=O < NC(=O)/N=C/[SiH3] < NC1(O)N=C1[SiH3] < N/C(O)=N\[C][SiH3]
0.0, 4.4 ± 0.4, 43.8 ± 0.4, 58.8 ± 2.0

---

CC#C/C(O)=C\CSC=O < C=CC(O)=C=C(C)SC=O < C=CC(O)(C#CC)OC=S
0.0, 0.3 ± 0.7, 15.1 ± 0.7

---

CC1(O[SiH2]Cl)CC(O)=C(Cl)C1 < CC1(C)CC(=O)C(Cl)(Cl)[SiH2]O1 < C[C@]12C[C@](O)(C1)C(Cl)(Cl)[SiH2]O2 < CC1(O[SiH2]C(Cl)Cl)CC(=O)C1 < CC1=CC(O)(C(Cl)(Cl)[SiH2]O)C1 < C=C1CC(O)(C(Cl)(Cl)[SiH2]O)C1
0.0, 28.5 ± 0.8, 42.2 ± 0.8, 50.0 ± 0.8, 52.7 ± 0.8, 52.9 ± 0.8